Computed reactant, transition state and product (electronic energies, gas phase; ±0.03 eV)

CCC=C=C=[S+][BH2-]C=O → CCC=C=C1[O+]=C[BH2-]S1 (ring closure (ring of 5))

Reactant (Å):
B 0.702 -0.385 3.458
C 1.304 -1.685 2.734
O 1.071 -2.090 1.608
H 0.215 -0.607 4.534
H 1.511 0.505 3.464
H 2.048 -2.250 3.338
C -1.702 0.704 -2.456
C -0.212 0.616 -2.731
C 0.630 0.400 -1.516
C 0.159 0.327 -0.279
C -0.262 0.231 0.903
S -0.830 0.191 2.392
H -1.924 1.522 -1.772
H -2.066 -0.217 -2.004
H -2.250 0.873 -3.380
H 0.150 1.526 -3.222
H 0.010 -0.194 -3.431
H 1.701 0.292 -1.659

Transition state (Å), 0.08 eV above it:
B 0.632 -0.246 3.486
C 0.959 -1.540 2.597
O 0.743 -1.644 1.394
H 0.133 -0.472 4.551
H 1.652 0.395 3.541
H 1.479 -2.394 3.063
C -1.616 0.344 -2.360
C -0.151 0.552 -2.701
C 0.757 0.594 -1.510
C 0.356 0.438 -0.261
C -0.022 0.251 0.937
S -0.715 0.595 2.376
H -1.986 1.153 -1.730
H -1.761 -0.590 -1.819
H -2.218 0.313 -3.266
H -0.011 1.480 -3.262
H 0.209 -0.244 -3.359
H 1.812 0.771 -1.695

Product (Å), at -0.40 eV:
B 0.454 -0.050 3.482
C 0.909 -1.224 2.579
O 0.957 -1.095 1.313
H -0.388 -0.382 4.273
H 1.467 0.297 4.058
H 1.273 -2.203 2.886
C -1.569 -0.122 -2.111
C -0.302 0.462 -2.710
C 0.790 0.707 -1.703
C 0.690 0.436 -0.426
C 0.513 0.210 0.849
S -0.165 1.175 2.127
H -1.971 0.535 -1.341
H -1.371 -1.089 -1.651
H -2.329 -0.258 -2.878
H -0.516 1.413 -3.203
H 0.095 -0.194 -3.489
H 1.714 1.141 -2.074

Changing bonds at start, saddle and product (Å; atoms numbered as listed): O3-C11 2.77, 2.09, 1.46


C=C=NC1=C=CCC(C)O1 → CC1CC=C2C[C]N=C2O1 (ring closure (ring of 5))

Reactant (Å):
C 1.011 3.886 -1.531
C 1.139 2.798 -0.820
N 1.368 1.797 -0.142
C 0.485 0.723 -0.145
C -0.867 0.779 -0.267
C -1.657 -0.062 0.398
C -0.913 -0.845 1.457
C 0.314 -1.456 0.756
C -0.035 -2.571 -0.206
O 1.096 -0.461 0.023
H 1.520 3.974 -2.479
H 0.380 4.687 -1.181
H -2.660 -0.332 0.096
H -0.588 -0.198 2.273
H -1.501 -1.657 1.880
H 1.013 -1.813 1.512
H -0.729 -2.216 -0.968
H -0.494 -3.399 0.331
H 0.865 -2.930 -0.700

Transition state (Å), 0.93 eV above it:
C 0.173 3.089 -1.033
C 1.423 2.722 -0.654
N 2.024 1.618 -0.518
C 0.996 0.659 -0.355
C -0.331 0.968 -0.564
C -1.294 0.334 0.115
C -0.770 -0.495 1.269
C 0.394 -1.346 0.747
C -0.041 -2.458 -0.182
O 1.390 -0.542 0.035
H -0.015 3.134 -2.100
H -0.438 3.714 -0.397
H -2.332 0.288 -0.184
H -0.421 0.141 2.084
H -1.524 -1.170 1.671
H 0.956 -1.752 1.587
H -0.586 -2.053 -1.034
H -0.686 -3.156 0.350
H 0.829 -2.998 -0.550

Product (Å), at -0.63 eV:
C -0.092 2.411 -1.133
C 1.420 2.682 -1.070
N 2.050 1.520 -0.718
C 1.143 0.704 -0.205
C -0.231 1.164 -0.324
C -1.192 0.599 0.415
C -0.803 -0.512 1.349
C 0.407 -1.280 0.836
C 0.091 -2.198 -0.327
O 1.489 -0.388 0.429
H -0.319 2.261 -2.193
H -0.684 3.253 -0.782
H -2.214 0.950 0.395
H -0.595 -0.102 2.342
H -1.622 -1.222 1.470
H 0.856 -1.849 1.646
H -0.376 -1.648 -1.142
H -0.590 -2.982 -0.002
H 1.005 -2.662 -0.694

Bond lengths, start to saddle to product (Å; atoms in order): C1-C5 3.84, 2.23, 1.49


CS[C@H]1O[C@H]1S → CSC(O)C=S

Reactant (Å):
C -0.250 1.396 1.293
O -0.132 -0.001 1.532
C -0.683 0.434 0.277
S 1.212 2.401 1.212
S 0.266 0.169 -1.191
C 0.024 -1.615 -1.306
H -1.012 1.893 1.883
H -1.742 0.220 0.175
H 1.846 1.640 0.312
H -1.027 -1.853 -1.447
H 0.409 -2.101 -0.414
H 0.585 -1.953 -2.174

Transition state (Å), 1.65 eV above it:
C -0.228 1.535 1.250
O 0.416 0.150 1.648
C -0.380 0.364 0.394
S 1.207 2.509 1.036
S 0.420 0.237 -1.162
C -0.172 -1.412 -1.610
H -1.042 1.815 1.904
H -1.294 -0.211 0.478
H 1.396 0.859 1.383
H -1.258 -1.443 -1.644
H 0.210 -2.162 -0.923
H 0.218 -1.612 -2.605

Product (Å), at -0.49 eV:
C -0.193 1.825 1.122
O 0.093 -0.520 1.447
C -0.316 0.454 0.508
S 0.465 3.130 0.450
S 0.564 0.346 -1.062
C 0.024 -1.319 -1.499
H -0.589 1.857 2.137
H -1.375 0.250 0.330
H 1.048 -0.446 1.533
H -1.055 -1.349 -1.636
H 0.322 -2.036 -0.740
H 0.507 -1.565 -2.441

Changing bonds at start, saddle and product (Å; atoms numbered as listed): C1-O2 1.42, 1.58, 2.39; S4-H9 1.34, 1.70, 3.78; O2-H9 2.85, 1.24, 0.96